Calculated relative energies of isomers, kJ/mol (gas phase, electronic energies; best shapes found; from a machine-learned potential, ±2 kJ/mol)

| isomer | energy |
|---|---|
| CC(=O)NSCS | 0 |
| CC(=O)SCSN | 17 |
| CC1(O)NSCS1 | 21 |
| C/C(O)=N\SCS | 37 |